Calculated relative energies of isomers, kcal/mol (electronic energies, gas phase; best shapes found; machine-learned potential)

O=CC1COC(=S)S1  0.0
O/C=C1\COC(=S)S1  7.4 ± 0.6
C=C(C=O)SC(O)=S  8.0 ± 0.6
O=CC(C=O)SC=S  14.2 ± 0.6
[O-]C12C3COC1(S)[S+]32  20.9 ± 0.6
O=CC(=S)COC=S  22.2 ± 0.6
S=C1OCC=COS1  30.7 ± 0.6

---

CC1(Cl)CC(=N)C(N)=C1F  0.0
NC1=C(N)C(F)=C(Cl)CC1  7.6 ± 0.7
C=C(Cl)/C(F)=C(/N)C(C)=N  27.3 ± 0.7
C=C(N)/C(N)=C(/F)C(=C)Cl  29.8 ± 0.7
C=C(Cl)/C(F)=C(/[NH-])C(C)=[NH2+]  54.2 ± 0.7
C=C([NH-])C(=[NH2+])C(F)C(=C)Cl  60.5 ± 2.1

---

C[C@@H]1CC[C@@]2(C)CCC[C@@H]12  0.0
C=C(C)C1CCCC1(C)C  18.0 ± 0.4
C=C(C)CCCC=C(C)C  31.1 ± 0.4

---

CC#C/C(=C/C)CO  0.0
C=CC(=C=CC)CO  2.2 ± 0.3
CC#CC1(CC)CO1  11.9 ± 0.3
CC=C=C1COC1C  12.9 ± 0.3